Hydrogen shift, carried by another molecule, calculated barrier and reaction energy (electronic energies, gas phase; relative to separate molecules; products apart, ions in contact; closed-shell steps only; ±0.7 kcal/mol)

(barrier, reaction energy; kcal/mol)
N#CNO.O=C1NNN1>>N=C=[NH+][O-].O=C1NNN1  54.3  34.4
N#CNO.O=C1NNN1>>N=C=NO.O=C1NNN1  31.1  5.6
C#[N+][O-].S=C=NCCl>>S=C=NCCl.[C-]#[N+]O  47.0  14.7
CN.CS(=O)(=O)CN=C=S>>CS(=O)([O-])=CN=C=S.C[NH3+]  54.5  13.7
BC1=C(S)NC1.CC(P)ON>>BC1=C([S-])[NH2+]C1.CC(P)ON  28.9  6.0
CNCCCN.N#CNN=C=O>>CNCCCN.N=C=NN=C=O  3.9  1.0